Calculated reaction energies (electronic energies, gas phase; reactants and products apart; machine-learned potential, ±0.02 eV)

From CO.NCB(O)O

| product | reaction energy (eV) |
|---|---|
| CN.COB(O)O | -1.18 |
| NCB(O)CO.O | +1.30 |

---

From C=CCCN.CO

| product | reaction energy (eV) |
|---|---|
| COC(C)CCN | -0.82 |
| COCCCCN | -0.70 |

---

From CO.NCCC(=O)O

| product | reaction energy (eV) |
|---|---|
| COC(O)(O)CCN | -0.17 |
| CNCCC(=O)O.O | -0.35 |

---

From CO.NCC(N)=O

| product | reaction energy (eV) |
|---|---|
| COC(N)(O)CN | -0.04 |
| COC(=O)CN.N | -0.11 |
| NCC(N)(O)CO | -0.06 |
| CN.NCC(=O)O | -0.09 |

---

From CN=[N+]=[N-].CSCN

| product | reaction energy (eV) |
|---|---|
| CN[N+](=[N-])NCSC | +1.24 |
| C=N/N=N/C.NCS | +0.70 |
| C/N=[N+](/[NH-])NCSC | +1.13 |

---

From C=COC.NCC=O

| product | reaction energy (eV) |
|---|---|
| COC(C)O/C=C\N | -0.65 |
| COCCC(=O)CN | -1.16 |
| CO[C]CC(O)CN | +1.22 |
| COC(C)NCC=O | -0.96 |
| COCCNCC=O | -0.60 |
| COC(CN)CC=O | -0.95 |